Calculated reactions, lowest barriers found (gas phase, no zero-point energy; reactants and products apart; from a machine-learned potential)

Start: C=C=CBr.C=P
  C#CC(Br)PC   energy change -29.2 ± 0.4 kcal/mol, barrier 16.9 ± 0.4 kcal/mol  (addition)
  CPCC#CBr   energy change -25.6 ± 0.4 kcal/mol, barrier 17.3 ± 0.4 kcal/mol  (addition)
  BrC=C1CPC1   energy change -45.6 ± 0.4 kcal/mol, barrier 19.2 ± 0.5 kcal/mol  ([2+2] cycloaddition)
  C#CC(Br)CP   energy change -26.1 ± 0.4 kcal/mol, barrier 21.5 ± 0.4 kcal/mol  (addition)
  PCCC#CBr   energy change -20.6 ± 0.4 kcal/mol, barrier 22.7 ± 0.4 kcal/mol  (addition)
Start: C=C=COC.C=CN(C)C
  C#CC(CCN(C)C)OC   energy change -17.6 ± 0.7 kcal/mol, barrier 32.6 ± 0.7 kcal/mol  (addition)
  C#C[C@H](OC)[C@@H](C)N(C)C   energy change -17.3 ± 0.7 kcal/mol, barrier 37.7 ± 0.7 kcal/mol  (addition)
  COC#CCC(C)N(C)C   energy change -12.2 ± 0.7 kcal/mol, barrier 41.4 ± 0.7 kcal/mol  (addition)
Start: CCC(C=S)C(C)=N
  CCC1=CSC1(C)N   energy change +1.4 ± 0.6 kcal/mol, barrier 50.0 ± 0.6 kcal/mol
  C/C(N)=C\C=S.C=C   energy change +19.7 ± 0.6 kcal/mol, barrier 51.3 ± 0.6 kcal/mol  (loss of ethylene)
  CCC1(C(C)=N)CS1   energy change -4.4 ± 0.6 kcal/mol, barrier 57.5 ± 0.6 kcal/mol
  CC/C(=C/S)C(C)=N   energy change -2.3 ± 0.6 kcal/mol, barrier 58.4 ± 0.6 kcal/mol  ([1,3] hydrogen shift)
  CCC1CSCC1=N   energy change -14.8 ± 0.6 kcal/mol, barrier 60.7 ± 2.1 kcal/mol
  C=C=N.CC/C=C/S   energy change +34.6 ± 0.6 kcal/mol, barrier 61.2 ± 0.6 kcal/mol
  CCC1=CSNC1C   energy change -1.1 ± 0.6 kcal/mol, barrier 74.4 ± 0.6 kcal/mol
  C.CCC(C#N)C=S   energy change +6.4 ± 0.6 kcal/mol, barrier 100.1 ± 0.6 kcal/mol  (loss of methane)
Start: C=C=CC(=C)C.c1c[nH]cn1
  C=C1C=C(C)C[C@H]2N=CN[C@@H]12   energy change -37.8 ± 0.8 kcal/mol, barrier 25.8 ± 0.8 kcal/mol  ([4+2] cycloaddition)
  C=C(C)/C=C1\C[C@H]2C=N[C@@H]1N2   energy change -14.9 ± 0.8 kcal/mol, barrier 26.3 ± 0.8 kcal/mol  ([4+2] cycloaddition)
  C=C/C=C(/C)Cc1c[nH]cn1   energy change -37.6 ± 0.8 kcal/mol, barrier 44.3 ± 2.1 kcal/mol  (addition)
  C=C(C)/C=C(\C)n1ccnc1   energy change -32.2 ± 0.8 kcal/mol, barrier 51.2 ± 0.8 kcal/mol  (addition)
Start: CN(C)C(O)CS(C)(=O)=O
  CNC.CS(=O)(=O)CC=O   energy change +18.6 ± 0.7 kcal/mol, barrier 42.9 ± 0.7 kcal/mol  (loss of dimethylamine)
  CN(C)C(O)C=S(C)(=O)O   energy change +46.0 ± 0.7 kcal/mol, barrier 62.0 ± 0.7 kcal/mol  ([1,3] hydrogen shift)
  CN1CS(C)(=O)(O)CC1O   energy change +56.1 ± 0.7 kcal/mol, barrier 82.5 ± 0.7 kcal/mol
Start: C=CS[C@]1(O)CCN[C@@H]1C
  CC1NCCC1=O.CC=S   energy change +7.4 ± 0.7 kcal/mol, barrier 35.6 ± 0.7 kcal/mol
  C=CS.CC1NCCC1=O   energy change +10.1 ± 0.7 kcal/mol, barrier 47.8 ± 0.7 kcal/mol
  C=CSC1=C(C)NCC1.O   energy change +6.9 ± 0.7 kcal/mol, barrier 68.6 ± 0.7 kcal/mol  (loss of water)
  C[C@H]1NCC[C@]12OCCS2   energy change -10.7 ± 0.7 kcal/mol, barrier 68.8 ± 0.7 kcal/mol
  C=CSC1=CCNC1C.O   energy change +13.9 ± 0.7 kcal/mol, barrier 70.2 ± 0.7 kcal/mol  (loss of water)
  C[C@H]1S[C@@]2(O)[C@@H](C)NC[C@@H]12   energy change -10.8 ± 0.7 kcal/mol, barrier 95.0 ± 0.7 kcal/mol